Reactions found by calculation (gas phase, no zero-point energy; products apart; closed-shell steps only; ±0.6 kcal/mol)

reactant: C[C:3](CC/[C:1](Br)=N\[OH:2])=[O:4]
product: C[C@@H:3]1CC[C@@:1](Br)(N=[O:2])[O:4]1
bonds: broken O2–H5; formed C1–O4, C3–H5
barrier: 60.5 kcal/mol
reaction energy: 16.1 kcal/mol

reactant: O/[N:2]=[C:1](/Br)CCC([CH3:3])=[O:4]
product: O[NH:2][C:1]1(Br)CCC(=[CH2:3])[O:4]1
bonds: broken C3–H5; formed C1–O4, N2–H5
barrier: 65.7 kcal/mol
reaction energy: 7.0 kcal/mol

reactant: O/N=C(/Br)CCC([CH3:1])=[O:2]
product: O/N=C(/Br)CCC(=[CH2:1])[OH:2]
bonds: broken C1–H3; formed O2–H3
barrier: 69.3 kcal/mol
reaction energy: 11.5 kcal/mol

reactant: C[C:3](=O)[CH2:2]C/C(Br)=N\[OH:1]
product: C[C:3](=O)[O:1]/N=C(/Br)C[CH3:2]
bonds: broken O1–H4, C2–C3; formed O1–C3, C2–H4
barrier: 79.0 kcal/mol
reaction energy: -5.4 kcal/mol

reactant: CC(=O)[CH2:3][CH2:1]/C(Br)=N\[OH:2]
product: BrC(N=[O:2])=[CH2:1].CC(=O)[CH3:3]
bonds: broken C1–C3, O2–H4; formed C3–H4
barrier: 79.2 kcal/mol
reaction energy: 38.0 kcal/mol

reactant: CC(=O)CC/[C:1](Br)=N\[OH:2]
product: CC(=O)CC[CH:1](Br)N=[O:2]
bonds: broken O2–H3; formed C1–H3
barrier: 81.5 kcal/mol
reaction energy: 16.8 kcal/mol